Calculated start, saddle point and product (gas phase, no zero-point energy; machine-learned potential, ±0.02 eV)

NCC(N)=C=O → C=C(N)C(N)=O ([1,3] shift of a group)

12
reactant, positions in Å
N -0.171 -0.446 -1.691
C 0.000 -0.866 -0.303
C 0.044 0.351 0.575
N 0.421 0.219 1.951
C -0.313 1.528 0.084
O -0.594 2.596 -0.288
H -0.478 -1.214 -2.268
H 0.706 -0.115 -2.070
H 0.904 -1.455 -0.114
H -0.850 -1.494 -0.028
H -0.325 0.447 2.590
H 1.239 0.758 2.192

12
transition state, 1.49 eV above the reactant
N -0.146 0.013 -1.495
C 0.082 -1.171 -0.038
C 0.018 0.077 0.665
N 0.567 0.304 1.937
C -0.297 0.991 -0.339
O -0.511 2.179 -0.500
H -0.860 0.078 -2.222
H 0.776 0.058 -1.911
H 0.967 -1.804 0.092
H -0.803 -1.738 -0.303
H -0.055 0.054 2.693
H 0.841 1.269 2.051

12
product, -1.56 eV relative to the reactant
N -0.389 0.372 -1.755
C 0.217 -1.443 0.386
C 0.213 -0.111 0.553
N 0.696 0.564 1.658
C -0.331 0.832 -0.480
O -0.714 1.945 -0.161
H -0.671 1.031 -2.459
H 0.160 -0.419 -2.028
H 0.594 -2.101 1.155
H -0.200 -1.893 -0.499
H 0.707 0.043 2.516
H 0.299 1.487 1.745

Bond lengths, start to saddle to product (Å; atoms in order): N1–C2 1.46, 1.89, 2.87; N1–C5 2.66, 1.52, 1.36